Loss of formaldehyde, calculated (electronic energies, gas phase; products apart; closed-shell steps only)

reaction energy in kcal/mol
CON(C)/C(C)=C\O → C/N=C(/C)CO.C=O: -15.9 ± 0.6
BC/C(CCCO)=N/CO → BCC(=N)CCCO.C=O: 16.3 ± 0.7
C/C=C/C(CC=O)(OC)ON → C=O.CC/C=C(\CC=O)ON: 14.9 ± 0.8
CC#C[C@@H](OC)[Si@H](C)Cl → C=O.CC=C=C[SiH](C)Cl: 4.1 ± 0.7
C#CC(C)(C=C)OC → C=C=C(C)C=C.C=O: 4.2 ± 0.3
CC=C=C(NN)OC → C=O.CCC#CNN: 19.0 ± 0.6
CCCC(OC)SNO → C=O.CCC[CH-][SH+]NO: 62.6 ± 0.6
C=C(CO)CF → C=CCF.C=O: 20.6 ± 0.4
CO/C=C(/N)NCCO → C=O.CN/C(N)=C\OC: 23.1 ± 0.6
CCCC/C(=C/F)OC → C=O.CCCC/C=C/F: 11.0 ± 0.6